Isomers, calculated energies in kJ/mol (gas phase, no zero-point energy; best shapes found; from a machine-learned potential, ±3 kJ/mol)

isomer,energy
CCC[C@@]1(Cl)S[C@H](O)[C@H]1C,0
CCC[C@@](S)(Cl)[C@@H](C)C=O,3
CCCC(S)(Cl)/C(C)=C/O,29